Substituent effects on [R]C1=CC1 with cyclopentadiene ([4+2] cycloaddition), calculated (gas phase, electronic energies; relative to separate molecules; lowest routes found)

R = methoxymethyl: C1=CCC=C1.COCC1=CC1 → COC[C@]12C[C@H]1[C@H]1C=C[C@@H]2C1

R,barrier / eV,reaction energy / eV
methoxycarbonyl,0.18 ± 0.02,-2.27 ± 0.02
bromo,0.36 ± 0.03,-2.14 ± 0.03
methoxymethyl,0.38 ± 0.02,-2.06 ± 0.02
2-thienyl,0.39 ± 0.04,-1.86 ± 0.04
vinyl,0.41 ± 0.02,-1.84 ± 0.02
aminomethyl,0.44 ± 0.03,-1.98 ± 0.03